Calculated reaction energies (gas phase, no zero-point energy)

Start: N#Cp1onc([O-])c1=[NH2+]
  N#Cp1onc(O)c1=N   reaction energy -18.0 ± 0.6 kcal/mol  ([1,4] hydrogen shift)
  N#C/P=C(\N)C(=O)N=O   reaction energy 6.9 ± 2.1 kcal/mol  (ring opening)